Calculated reaction path (gas phase, no zero-point energy; from a machine-learned potential, ±0.6 kcal/mol)

CC[Si@@H]1[C@@H](F)[C@@H]1C=O → CC[Si@H]1OC=C[C@@H]1F ([1,3] shift of a group)

Reactant (Å):
C -1.937 -1.435 -0.983
C -0.552 -1.311 -0.339
Si -0.403 0.146 0.797
C 0.178 1.769 0.144
F -0.215 2.965 0.700
C 1.260 1.035 0.948
C 2.409 0.495 0.216
O 2.430 0.324 -0.988
H -2.173 -0.551 -1.575
H -1.980 -2.300 -1.644
H -2.720 -1.551 -0.235
H 0.222 -1.192 -1.099
H -0.306 -2.218 0.219
H -1.205 0.165 2.027
H 0.432 1.875 -0.905
H 1.460 1.441 1.932
H 3.273 0.201 0.834

Transition state (Å), 16.3 kcal/mol above it:
C -1.989 -1.580 -0.749
C -0.483 -1.306 -0.727
Si -0.095 0.219 0.260
C 0.421 1.991 0.122
F -0.362 2.923 0.761
C 1.410 1.357 1.084
C 2.197 0.372 0.488
O 1.912 0.014 -0.703
H -2.529 -0.788 -1.268
H -2.202 -2.516 -1.266
H -2.401 -1.654 0.257
H -0.070 -1.194 -1.727
H 0.056 -2.136 -0.263
H -1.029 0.225 1.410
H 0.861 2.393 -0.783
H 1.477 1.657 2.117
H 3.001 -0.121 1.042

Product (Å), at -44.1 kcal/mol:
C -1.851 -0.887 -1.491
C -0.416 -1.185 -1.045
Si -0.055 -0.502 0.640
C 0.132 1.390 0.698
F -0.611 1.965 1.749
C 1.599 1.496 0.970
C 2.225 0.328 1.173
O 1.525 -0.844 1.097
H -2.052 0.184 -1.507
H -2.042 -1.271 -2.492
H -2.577 -1.345 -0.819
H 0.302 -0.761 -1.750
H -0.235 -2.262 -1.033
H -0.995 -1.011 1.652
H -0.164 1.923 -0.207
H 2.120 2.440 1.021
H 3.273 0.203 1.397

Bond lengths, start to saddle to product (Å; atoms in order): Si3-C6 1.89, 2.06, 2.61; Si3-O8 3.35, 2.24, 1.68


C[C@@H]1S[C@]1(C)CF → C=CC(C)(S)CF

Reactant (Å):
C -1.948 0.564 0.247
C -0.608 0.815 -0.388
S -0.236 0.054 -2.007
C 0.509 -0.161 -0.358
C 1.911 0.363 -0.174
C 0.272 -1.522 0.230
F 0.474 -1.463 1.608
H -2.291 -0.453 0.078
H -2.690 1.240 -0.173
H -1.890 0.740 1.321
H -0.280 1.847 -0.345
H 2.634 -0.303 -0.642
H 2.009 1.348 -0.626
H 2.142 0.433 0.889
H -0.740 -1.874 0.052
H 0.984 -2.241 -0.175

Transition state (Å), 60.3 kcal/mol above it:
C -1.940 0.515 0.281
C -0.628 0.911 0.028
S -0.269 -0.369 -1.984
C 0.401 -0.100 -0.273
C 1.821 0.438 -0.331
C 0.316 -1.390 0.506
F 0.625 -1.151 1.845
H -1.724 -0.045 -0.944
H -2.720 1.261 0.281
H -2.120 -0.372 0.873
H -0.400 1.926 -0.272
H 2.456 -0.270 -0.859
H 1.852 1.384 -0.866
H 2.213 0.579 0.676
H -0.675 -1.833 0.464
H 1.042 -2.099 0.110

Product (Å), at 7.3 kcal/mol:
C -1.643 0.798 0.976
C -0.716 0.947 0.031
S -0.028 -0.457 -2.189
C 0.266 -0.097 -0.416
C 1.696 0.433 -0.325
C 0.144 -1.417 0.324
F 0.466 -1.254 1.666
H -1.341 -0.687 -2.077
H -2.311 1.610 1.219
H -1.754 -0.118 1.539
H -0.630 1.893 -0.492
H 2.400 -0.286 -0.745
H 1.791 1.371 -0.868
H 1.950 0.601 0.720
H -0.875 -1.804 0.270
H 0.833 -2.145 -0.099

Bond lengths, start to saddle to product (Å; atoms in order): C1-H8 1.09, 1.36, 3.41; C2-S3 1.83, 2.41, 2.72; S3-H8 2.97, 1.82, 1.34


N/C=C/C(Br)C#CCl → N=C[C@H]1/C(=C/Cl)[C@@H]1Br

Reactant (Å):
N -2.161 1.560 -0.523
C -1.423 0.460 -0.133
C -0.150 0.210 -0.467
C 0.508 -1.056 -0.075
Br 0.697 -2.261 -1.659
C 1.831 -0.877 0.495
C 2.921 -0.713 0.980
Cl 4.404 -0.503 1.637
H -2.896 1.837 0.103
H -1.636 2.340 -0.877
H -1.979 -0.267 0.446
H 0.429 0.912 -1.053
H -0.120 -1.636 0.595

Transition state (Å), 61.0 kcal/mol above it:
N -1.025 1.634 0.456
C -1.294 0.367 0.046
C -0.547 -0.219 -0.954
C 0.166 -1.477 -0.623
Br 1.048 -2.410 -2.069
C 0.998 -0.599 0.192
C 1.291 0.418 0.900
Cl 2.565 0.858 1.918
H 0.123 1.325 0.890
H -0.680 2.176 -0.339
H -1.757 -0.275 0.790
H -0.067 0.407 -1.696
H -0.392 -2.201 -0.039

Product (Å), at -2.0 kcal/mol:
N -2.504 1.223 -0.405
C -1.594 0.461 0.049
C -0.289 0.165 -0.589
C 0.310 -1.237 -0.397
Br 1.214 -2.052 -1.868
C 0.896 -0.091 0.253
C 1.821 0.406 1.048
Cl 3.046 -0.581 1.749
H 1.886 1.452 1.306
H -2.221 1.627 -1.299
H -1.773 -0.031 1.005
H -0.115 0.622 -1.557
H -0.250 -1.960 0.179

Changing bonds at start, saddle and product (Å; atoms numbered as listed): N1-H9 1.00, 1.26, 4.72; C3-C6 2.46, 1.96, 1.48; C7-H9 6.41, 1.48, 1.08